Isomers by computed energy, kcal/mol (gas phase, no zero-point energy; best shapes found)

CC(C)=C1C(=S)CN=C1N  0.0
C=NC(=N)C(=C=S)C(C)C  29.1 ± 0.7
CC(C)C#CSCN=C=N  42.1 ± 0.7

---

C=C([O-])CC(C)C  0.0
C=C(O)[CH-]C(C)C  30.3 ± 0.3
[CH2-]C(C)CC(C)=O  38.1 ± 0.3
[CH-]=C(O)CC(C)C  41.3 ± 0.3

---

CC(C(=O)O)C(=O)OCCl  0.0
CC(C(=O)OCCl)=C(O)O  8.9 ± 0.7
C/C(C(=O)O)=C(/O)OCCl  14.3 ± 0.7
C/C(C(=O)O)=C(\O)OCCl  19.6 ± 0.7

---

CCC1(C)CCSC(C)=C1S  0.0
CCC1(C)CCS/C1=C(/C)S  1.8 ± 0.8
CCC(C)(CC)C(=S)C(C)=S  17.1 ± 0.8
C=C(S)C(=S)C(C)(CC)CC  23.2 ± 0.8
C=C1SC1(S)C(C)(CC)CC  30.8 ± 0.8

---

C[SiH2]C1=NC[C@@H](Cl)[C@H](C)C1  0.0
C[SiH2]C1=NC[C@@H](Cl)[C@@H](C)C1  0.2 ± 0.7
C[SiH2]C1=NCCC(CCl)C1  2.5 ± 0.7
C/C=C/C(=N\CCCl)[SiH2]C  21.4 ± 0.7
C=N/C(=C\C(C)CCl)[SiH2]C  22.0 ± 0.7
C/N=C(\C=C(/C)CCl)[SiH2]C  22.4 ± 0.7
CC/N=C(\C=C\CCl)[SiH2]C  23.4 ± 0.7
C/N=C1/[C@@H]([C@H](C)CCl)[Si@@H]1C  38.1 ± 0.7
C=N[C@@]1(C[C@@H](C)CCl)C[SiH2]1  44.4 ± 0.7

---

CC(=N)/C(C)=C(\C)N  0.0
C=C(N)/C(C)=C(\C)N  3.6 ± 0.6
C=C(N)[C@@]1(C)N[C@@H]1C  16.8 ± 0.6
C=C([NH3+])/C(C)=C(/C)[NH-]  60.0 ± 0.6

---

CC1=NC(N)CB1  0.0
C=[BH-]/C(C)=N\C=[NH2+]  26.4 ± 0.5
CC1=NC([NH3+])C=[BH-]1  26.9 ± 0.5

---

CSC/C([O-])=C/N(C)C  0.0
CO/C(=C\N(C)C)C[S-]  9.3 ± 0.6
CS[CH-]/C(O)=C/N(C)C  21.2 ± 0.6

---

C=N[C@]1(CN)S[C@@H](F)N=C1Cl  0.0
NN1[C@H](F)SC2=NCC[C@@]21Cl  2.3 ± 0.8
C=N[C@@]12C[C@]1(Cl)N(N)[C@H](F)S2  38.5 ± 0.8
C=N[C@@]12C[C@]1(Cl)N([NH3+])[C-](F)S2  98.9 ± 0.8

---

O=C1C=CC(S)=C1  0.0
O=C=C1C=C(S)C1  32.0 ± 0.6
O=C1[C@@H]2C(S)=C[C@H]12  52.4 ± 0.5
[OH+]=C1[C@@H]2C([S-])=C[C@H]12  85.7 ± 0.5